Calculated reaction path (gas phase, no zero-point energy; ±0.6 kcal/mol)

CC(=N)/C(C)=C(/C)Cl → C=C(N)/C(C)=C(/C)Cl ([1,3] hydrogen shift)

Reactant (Å):
C 0.18 -2.05 1.31
C -0.72 -0.91 0.94
N -1.86 -0.81 1.50
C -0.20 0.03 -0.10
C 0.11 -0.62 -1.43
C 0.01 1.33 0.13
C 0.54 2.36 -0.81
Cl -0.30 2.00 1.71
H -0.29 -2.66 2.07
H 1.14 -1.67 1.68
H 0.40 -2.67 0.44
H -2.34 0.02 1.16
H -0.66 -1.37 -1.66
H 1.06 -1.14 -1.39
H 0.14 0.09 -2.24
H 1.46 2.78 -0.41
H 0.76 1.94 -1.79
H -0.17 3.17 -0.92

Transition state (Å), 65.6 kcal/mol above it:
C 0.18 -2.19 1.19
C -0.47 -0.93 0.91
N -1.47 -0.85 1.76
C -0.11 0.03 -0.16
C 0.28 -0.65 -1.44
C -0.07 1.36 -0.01
C 0.35 2.38 -1.01
Cl -0.49 2.10 1.51
H -1.07 -2.04 2.06
H 0.82 -2.10 2.06
H 0.63 -2.77 0.39
H -1.84 0.05 2.04
H -0.38 -1.50 -1.63
H 1.30 -1.04 -1.38
H 0.22 0.02 -2.30
H 1.20 2.94 -0.63
H 0.64 1.92 -1.96
H -0.45 3.09 -1.19

Product (Å), at 2.9 kcal/mol:
C 0.72 -1.81 1.41
C -0.24 -0.99 0.98
N -1.56 -1.01 1.44
C -0.02 -0.07 -0.18
C 0.03 -0.76 -1.51
C 0.11 1.25 -0.01
C 0.33 2.30 -1.05
Cl 0.01 1.92 1.60
H -1.67 -1.49 2.32
H 0.54 -2.50 2.23
H 1.69 -1.81 0.95
H -1.98 -0.09 1.48
H -0.85 -1.39 -1.63
H 0.90 -1.42 -1.56
H 0.08 -0.07 -2.35
H 1.24 2.85 -0.83
H 0.42 1.87 -2.04
H -0.49 3.01 -1.04

Bond lengths, start to saddle to product (Å; atoms in order): C1–H9 1.09, 1.53, 2.57; N3–H9 2.49, 1.29, 1.01